Computed barriers for different R in [R]C=O with aniline (addition) (gas phase, electronic energies; relative to separate molecules; lowest routes found; machine-learned potential, ±0.8 kcal/mol)

R = chloro: Nc1ccccc1.O=CCl → OC(Cl)Nc1ccccc1

| R | barrier (kcal/mol) | reaction energy (kcal/mol) |
|---|---|---|
| methoxycarbonyl | 28.2 | -17.3 |
| carboxymethyl | 27.8 | -15.4 |
| dimethylamino | 40.7 | +4.6 |
| chloro | 32.6 | -9.2 |
| difluoromethyl | 23.3 | -19.0 |
| methoxy | 41.4 | -0.4 |
| ethyl | 32.3 | -12.5 |